Calculated reaction energies (gas phase, no zero-point energy; reactants and products apart; closed-shell steps only)

Start: CCCC(C)(Cl)[SiH2]C
→ CCC[C@@H](C)[Si@H](C)Cl: ΔE = -1.62 ± 0.02 eV
→ CCCC(C)(C)[SiH2]Cl: ΔE = -1.10 ± 0.02 eV
→ CC/C=C(/C)[SiH2]C.Cl: ΔE = 0.78 ± 0.02 eV
→ C=C(CCC)[SiH2]C.Cl: ΔE = 0.85 ± 0.02 eV
→ CCC/C(C)=[SiH]\C.Cl: ΔE = 1.68 ± 0.02 eV

* * *

Start: CC/C(S)=C/Br.C[Si]1(CO)NO1
→ CC/C(S)=C(/Br)[Si](C)(CO)ON: ΔE = -1.29 ± 0.04 eV
→ CC[C@@](S)(CBr)OC[Si@@]1(C)NO1: ΔE = -0.60 ± 0.04 eV
→ CC[C@@H](S)[C@H](Br)OC[Si@@]1(C)NO1: ΔE = -0.73 ± 0.04 eV

* * *

Start: C=C=C(CN)SC(C=O)CF
→ C=C(O/C=C\CF)C(=S)CN: ΔE = 0.01 ± 0.03 eV
→ C=C/C(CN)=[S+]\C(=C/[O-])CF: ΔE = 0.35 ± 0.03 eV
→ C=CC(=S)CN.O=C/C=C/F: ΔE = 0.17 ± 0.03 eV
→ C=CC(=S)CN.O=C/C=C\F: ΔE = 0.21 ± 0.03 eV
→ C#CC(=C)SC(C=O)CF.N: ΔE = 0.74 ± 0.03 eV

* * *

Start: C#C[C@@H](C(=C)OC=O)[C@H](C)Cl
→ C#C[C@@H](C(=O)CC=O)[C@H](C)Cl: ΔE = -0.07 ± 0.03 eV
→ C#C/C(=C/C)C(=C)OC=O.Cl: ΔE = 0.68 ± 0.03 eV
→ C#CC(=C=C)C(C)Cl.O=CO: ΔE = 1.01 ± 0.03 eV
→ C#C/C=C(\C)OC=O.C=CCl: ΔE = 0.99 ± 0.03 eV
→ C=C1O[C@@H](O)C=C=C1[C@H](C)Cl: ΔE = 0.96 ± 0.03 eV
→ C#C[C@@]1([C@H](C)Cl)C[C@H]1OC=O: ΔE = 0.25 ± 0.03 eV
→ C=C1OCOC=C=C1C(C)Cl: ΔE = 0.92 ± 0.03 eV
→ CC(Cl)C1=C(OC=O)CC=C1: ΔE = -1.54 ± 0.03 eV

* * *

Start: C/N=C(\C)C(O)/C(C)=C/F
→ C=C1[C@@H](O)[C@@H](C)[C@H](F)N1C: ΔE = -0.75 ± 0.03 eV

* * *

Start: CNC(C)(N)/N=C/N
→ CNC(C)(N)NC=N: ΔE = -0.06 ± 0.02 eV
→ C/N=C(C)\N=C\N.N: ΔE = 0.36 ± 0.02 eV
→ C=C(/N=C/N)NC.N: ΔE = 0.53 ± 0.02 eV

* * *

Start: CC1=CC[C@@H](CO)C[C@@]1(C)N
→ CC1=CCC(CO)C=C1C.N: ΔE = 0.61 ± 0.03 eV

* * *

Start: C1[SiH2][C@@H]2C[C@H]12
→ C=CCC=[SiH2]: ΔE = 0.92 ± 0.02 eV
→ C=CC1C[SiH2]1: ΔE = 0.40 ± 0.02 eV
→ C1=C[SiH2]CC1: ΔE = -1.04 ± 0.02 eV